[R]C=CCCl with phosphaethene (addition): computed barriers for 7 substituents R (electronic energies, gas phase; relative to separate molecules; lowest routes found; ±3 kJ/mol)

R = chloromethyl: C=P.ClC/C=C/CCl → CPC(/C=C\Cl)CCl

barrier, reaction energy (kJ/mol)
aminomethyl: 67, -127
chloromethyl: 67, -127
difluoromethyl: 68, -132
H: 77, -133
carboxymethyl: 77, -122
trifluoromethoxy: 78, -118
carboxy: 78, -122